Calculated reaction energies (electronic energies, gas phase; reactants and products apart; closed-shell steps only; from a machine-learned potential, ±0.6 kcal/mol)

# C[C@H](C#CP)C[C@H](S)NO

| product | reaction energy (kcal/mol) |
|---|---|
| C[C@H](C#CP)C[C@H]([S-])[NH2+]O | 12.3 |
| C[C@H]1C[C@@H](NO)S[C@H]1C#[PH2] | 28.6 |
| CC1CC2SC(P)[C-]1[NH+]2O | 11.9 |
| C[C@H](C#CP)C[C@@H](O)NS | -26.2 |
| CC(C#CP)CC(=N)S.O | -29.9 |

# CC1(O)CNC1=S

| product | reaction energy (kcal/mol) |
|---|---|
| C=[NH+]/C([S-])=C(\C)O | 25.9 |
| CC1(O)CN=C1S | 14.1 |
| CC1(CN)OC1=S | 17.6 |
| C=C1CNC1=S.O | 18.9 |

# CC1=C(N)CC1=N

| product | reaction energy (kcal/mol) |
|---|---|
| C=C(N)C(C)=C=N | 7.3 |
| C=C1[C@@]2(N)C[C@@]12N | 41.4 |
| C/C(N)=C(/C)C#N | -23.1 |
| CC(=N)C(C)=C=N | 1.9 |
| C/C=C(\N)CC#N | -15.6 |

# CC1(Br)[SiH2]CC(F)=C1N

| product | reaction energy (kcal/mol) |
|---|---|
| Br.CC1=C(N)C(F)=C[SiH2]1 | 16.6 |
| C[C@H]1C(N)=C(F)C[Si@H]1Br | -33.8 |
| Br.C=C1[SiH2]CC(F)=C1N | 18.7 |
| C.NC1=C(Br)[SiH2]C=C1F | 16.3 |

# C=CC(=N)Cl.FC1=NOCB1

| product | reaction energy (kcal/mol) |
|---|---|
| CC(B1CON=C1F)C(=N)Cl | -33.2 |

# C/C=C(/Cl)SCSC

| product | reaction energy (kcal/mol) |
|---|---|
| C=CC(=S)Cl.CSC | 16.7 |

# C/C=C/SSC.C1=NCCN1

| product | reaction energy (kcal/mol) |
|---|---|
| C=CC(SSC)C1NCCN1 | -6.8 |
| CCC(SSC)N1C=NCC1 | -22.6 |
| CSSCC(C)C1=NCCN1 | -29.5 |

# CN1CCC(O)OC1=O

| product | reaction energy (kcal/mol) |
|---|---|
| CN(CCC=O)C(=O)O | 3.5 |
| CN(C=O)CCC(=O)O | -5.0 |
| CN1CC=COC1=O.O | 19.3 |
| CN(C/C=C/O)C(=O)O | 11.9 |
| CCN(C)C(=O)OC=O | 4.6 |